Calculated reactions, lowest barriers found (gas phase, electronic energies; reactants and products apart; closed-shell steps only)

CCC[C@H]1C[C@H](F)C1
→ CCCC1C=CC1.F: Ea = 2.80 ± 0.02 eV   reaction energy 0.83 ± 0.02 eV
→ C=CCCC.C=CF: Ea = 2.93 ± 0.09 eV   reaction energy 1.05 ± 0.02 eV
→ CCC/C=C/C(C)F: Ea = 3.45 ± 0.09 eV   reaction energy -0.20 ± 0.02 eV
→ C=C(F)CCCCC: Ea = 3.61 ± 0.09 eV   reaction energy -0.19 ± 0.02 eV

---

Nc1ccc(P(=O)(O)O)cc1
→ Nc1ccccc1.O=P(=O)O: Ea = 2.29 ± 0.04 eV   reaction energy 1.84 ± 0.03 eV
→ N=C1C=CC(P(=O)(O)O)=CC1: Ea = 3.47 ± 0.03 eV   reaction energy 1.20 ± 0.03 eV

---

CS/C(N)=C(/O)CO
→ C=C([O-])C(=[NH2+])SC.O: Ea = 1.92 ± 0.02 eV   reaction energy 1.05 ± 0.02 eV
→ CSC(=N)C(O)CO: Ea = 2.66 ± 0.03 eV   reaction energy -0.23 ± 0.02 eV
→ C[SH+]/C([NH-])=C(/O)CO: Ea = 2.90 ± 0.03 eV   reaction energy 2.61 ± 0.03 eV
→ CC([NH3+])([S-])C(=O)CO: Ea = 2.92 ± 0.02 eV   reaction energy 0.15 ± 0.02 eV

---

CC1=CCC1C.FSC1=C(Br)C1
→ C=C1[C@@H](C)C[C@@H]1[C@@]1(Br)C[C@@H]1SF: Ea = 0.84 ± 0.04 eV   reaction energy -2.26 ± 0.04 eV
→ C[C@@H]1C=C[C@@]1(C)[C@@]1(SF)C[C@@H]1Br: Ea = 0.86 ± 0.04 eV   reaction energy -2.07 ± 0.04 eV

---

CC#CO/C(C)=C\N
→ C=C=CN.CC=C=O: Ea = 1.96 ± 0.02 eV   reaction energy 0.18 ± 0.03 eV
→ C#CC.CC(=O)C=N: Ea = 2.45 ± 0.03 eV   reaction energy -0.27 ± 0.02 eV
→ CC#COC(C)[C]N: Ea = 2.55 ± 0.02 eV   reaction energy 1.26 ± 0.02 eV

---

C=C1N2CC12CCOC
→ C=C=NC(=C)CCOC: Ea = 1.21 ± 0.03 eV   reaction energy -1.19 ± 0.03 eV
→ C=C=C(CCOC)N=C: Ea = 1.89 ± 0.03 eV   reaction energy -0.75 ± 0.03 eV
→ COC/C=C1\CN=C1C: Ea = 2.62 ± 0.03 eV   reaction energy -1.34 ± 0.03 eV
→ COC/C=C1/CN=C1C: Ea = 2.77 ± 0.03 eV   reaction energy -1.33 ± 0.03 eV
→ C=C1NC/C1=C\COC: Ea = 2.78 ± 0.03 eV   reaction energy -1.05 ± 0.03 eV
→ C#CC1(CCOC)CN1: Ea = 3.37 ± 0.03 eV   reaction energy -0.30 ± 0.03 eV

---

CS(=O)(=O)c1ccc(OC(F)(F)F)cc1
→ C=S(=O)(O)c1ccc(OC(F)(F)F)cc1: Ea = 2.78 ± 0.05 eV   reaction energy 2.08 ± 0.05 eV

---

C=CC(=O)[C@@H](C)[C@@H](C)C(C)C
→ C.C=CC(=O)/C(C)=C/C(C)C: Ea = 4.35 ± 0.02 eV   reaction energy 0.67 ± 0.02 eV

---

CC(=S)C(=O)C[SiH3]
→ CC1=C([O-])C[SiH2][SH+]1: Ea = 1.52 ± 0.02 eV   reaction energy 0.62 ± 0.02 eV
→ CC1S[SiH2]CC1=O: Ea = 1.81 ± 0.02 eV   reaction energy -1.59 ± 0.02 eV
→ CC(=[SH+])/C([O-])=C\[SiH3]: Ea = 2.24 ± 0.02 eV   reaction energy 2.00 ± 0.02 eV
→ C=C(S)C(=O)C[SiH3]: Ea = 2.64 ± 0.02 eV   reaction energy 0.05 ± 0.02 eV
→ CC(=S)/C(O)=C/[SiH3]: Ea = 2.70 ± 0.02 eV   reaction energy 0.10 ± 0.02 eV

---

CO/N=C(\S)Br.[C-]#[N+]CC=N
→ CO/N=C(/Br)S/C=N\CC=N: Ea = 1.03 ± 0.03 eV   reaction energy -0.85 ± 0.03 eV

---

N/C=C/C(F)C1CC1
→ N=CCC(F)C1CC1: Ea = 2.83 ± 0.02 eV   reaction energy -0.04 ± 0.02 eV
→ C=CCC(F)/C=C/N: Ea = 3.11 ± 0.09 eV   reaction energy -0.26 ± 0.02 eV
→ CC[C@@H]1/C(=C/N)[C@@H]1F: Ea = 3.80 ± 0.09 eV   reaction energy 0.59 ± 0.02 eV
→ NC[C@@H]1[C@@H](F)[C@H]2C[C@@H]12: Ea = 4.68 ± 0.03 eV   reaction energy 0.38 ± 0.02 eV

---

O=C(CO)C(F)=S
→ O=C1COC1(F)S: Ea = 2.04 ± 0.02 eV   reaction energy 0.43 ± 0.02 eV
→ F.O=C1COC1=S: Ea = 2.18 ± 0.02 eV   reaction energy 0.57 ± 0.02 eV
→ O=C1SC1(F)CO: Ea = 2.35 ± 0.02 eV   reaction energy 0.29 ± 0.02 eV
→ C=O.O=C=C(F)S: Ea = 2.36 ± 0.02 eV   reaction energy 1.75 ± 0.02 eV
→ OC1(C(F)=S)CO1: Ea = 2.62 ± 0.02 eV   reaction energy 0.69 ± 0.02 eV
→ C=O.FC=S.[C-]#[O+]: Ea = 2.80 ± 0.03 eV   reaction energy 1.02 ± 0.02 eV
→ O/C=C(/O)C(F)=S: Ea = 3.04 ± 0.02 eV   reaction energy -0.14 ± 0.02 eV